Calculated reactions, lowest barriers found (gas phase, electronic energies; products apart; closed-shell steps only)

Start: C[C@@H]1C[C@@H](C)SNN1
→ C[C@H](C[C@@H](C)S)N=N: reaction energy +0.20 ± 0.02 eV   Ea = 1.82 ± 0.09 eV
→ C[C@H](C[C@@H](C)[S-])[NH+]=N: reaction energy +1.34 ± 0.02 eV   Ea = 1.98 ± 0.09 eV
→ C=CCC(C)SNN: reaction energy +0.79 ± 0.02 eV   Ea = 3.53 ± 0.02 eV
→ C/C=N/NSC(C)C: reaction energy +0.31 ± 0.03 eV   Ea = 4.55 ± 0.02 eV
→ C/C=N\NSC(C)C: reaction energy +0.45 ± 0.03 eV   Ea = 4.66 ± 0.02 eV
→ CC1SNNC1(C)C: reaction energy -0.06 ± 0.02 eV   Ea = 5.42 ± 0.09 eV

---

Start: CNC(C)(COC)SN
→ CNC(N)(COC)SC: reaction energy -0.30 ± 0.03 eV   Ea = 3.14 ± 0.03 eV
→ C.CN/C(=C/OC)SN: reaction energy +0.80 ± 0.03 eV   Ea = 4.07 ± 0.03 eV

---

Start: CCC1(C)C=C(C)NC1
→ C=C.CC1=CC(C)NC1: reaction energy +1.37 ± 0.03 eV   Ea = 2.89 ± 0.03 eV
→ CC.CC1=CC(C)=NC1: reaction energy +0.40 ± 0.03 eV   Ea = 3.22 ± 0.03 eV
→ C.CCC1=CC(C)=NC1: reaction energy +0.30 ± 0.03 eV   Ea = 3.24 ± 0.03 eV
→ [CH2-]C1=CC(C)(CC)C[NH2+]1: reaction energy +2.46 ± 0.03 eV   Ea = 3.38 ± 0.03 eV
→ C[C@@H]1NC[C@@]2(C)CC[C@@H]12: reaction energy +0.45 ± 0.03 eV   Ea = 4.79 ± 0.03 eV

---

Start: O=N[SiH2]NC1C=NOC1
→ [O-]N/[SiH]=[NH+]/C1C=NOC1: reaction energy +0.17 ± 0.09 eV   Ea = 1.92 ± 0.09 eV
→ N[SiH2]N=O.c1cnoc1: reaction energy -0.25 ± 0.09 eV   Ea = 3.15 ± 0.09 eV
→ O=N[SiH2]NC1[C]NOC1: reaction energy +1.50 ± 0.09 eV   Ea = 3.17 ± 0.09 eV
→ C=O.N=C=CN[SiH2]N=O: reaction energy +0.75 ± 0.09 eV   Ea = 3.24 ± 0.09 eV
→ C/C(=C\N=O)N[SiH2]N=O: reaction energy +0.46 ± 0.09 eV   Ea = 3.37 ± 0.09 eV
→ C=C(CN=O)N[SiH2]N=O: reaction energy +0.95 ± 0.09 eV   Ea = 3.46 ± 0.09 eV
→ O=N[SiH2]N1[C@@H]2CON[C@@H]21: reaction energy +1.29 ± 0.09 eV   Ea = 3.60 ± 0.09 eV
→ CO/N=C\C=N\[SiH2]N=O: reaction energy +0.89 ± 0.09 eV   Ea = 4.29 ± 0.09 eV